Computed activation energies (electronic energies, gas phase; closed-shell steps only; from a machine-learned potential)

Reactant: CCC(C)SCCS
Product: C1CS1.CCC(C)S
Barrier: 278 ± 2 kJ/mol

Reactant: CCC(C)SCCS
Product: C/C=C/C.SCCS
Barrier: 281 ± 3 kJ/mol

Reactant: CCC(C)SCCS
Product: C=CSC(C)CC.S
Barrier: 309 ± 2 kJ/mol

Reactant: CCC(C)SCCS
Product: CCC(C)=S.CCS
Barrier: 315 ± 9 kJ/mol

Reactant: CCC(C)SCCS
Product: C=S.CCC(C)SC
Barrier: 338 ± 2 kJ/mol

Reactant: CCC(C)SCCS
Product: CC(C)CSCCS
Barrier: 393 ± 2 kJ/mol

Reactant: C=C1NCC1(Cl)C=N
Product: C=[NH+]C(=C)/C(Cl)=C/[NH-]
Barrier: 179 ± 9 kJ/mol

Reactant: C=C1NCC1(Cl)C=N
Product: C=C1NC=C1C=N.Cl
Barrier: 249 ± 2 kJ/mol

Reactant: C=C1NCC1(Cl)C=N
Product: CC1=NCC1(Cl)C=N
Barrier: 295 ± 2 kJ/mol

Reactant: C=C1NCC1(Cl)C=N
Product: C#N.C=C1NCC1Cl
Barrier: 408 ± 3 kJ/mol

Reactant: C=C/C(=C/OC)SCN
Product: C=CC(=S)COC.C=N
Barrier: 182 ± 3 kJ/mol